Partners for O=C(O)CB(O)O: lowest computed barriers found (electronic energies, gas phase; reactants and products apart; ±0.03 eV)

furan: O=C(CB(O)O)OC1C=COC1, barrier 1.52 eV, ΔE 0.08 eV
hydroxylamine: NOB(O)CC(=O)O.O, barrier 0.99 eV, ΔE -0.03 eV
isoprene: C=C(C)C(C)OC(=O)CB(O)O, barrier 1.43 eV, ΔE -0.41 eV
hydroxyborane: OBOC(O)CB(O)O, barrier 0.77 eV, ΔE -1.55 eV
silane: O=C(O)CBO.O[SiH3], barrier 1.42 eV, ΔE 0.57 eV
pyrrole: O=C(CB(O)O)OC1C=CNC1, barrier 1.44 eV, ΔE 0.44 eV
hydrogen peroxide: O.O=C(O)CB(O)OO, barrier 0.82 eV, ΔE -0.02 eV
nitrone: CN(O)COC(=O)CB(O)O, barrier -0.14 eV, ΔE -0.55 eV
hydrogen sulfide: O.O=C(O)CB(O)S, barrier 1.42 eV, ΔE 0.64 eV